Lowest calculated barriers found (electronic energies, gas phase; products apart)

# CC(C)[C@]1(C)S[C@]1(C)S

| product | barrier (kcal/mol) | reaction energy (kcal/mol) |
|---|---|---|
| C=C(S)C(C)(S)C(C)C | 54.4 ± 0.6 | 5.2 ± 0.6 |
| C=C(C(C)C)C(C)(S)S | 57.2 ± 0.6 | 7.6 ± 0.6 |
| C[C@H]1S[C@](C)(S)C1(C)C | 69.9 ± 0.7 | -1.1 ± 0.6 |
| C.CC(C)C1(C)SC1=S | 91.0 ± 2.1 | 15.2 ± 0.6 |